Calculated reactions, lowest barriers found (electronic energies, gas phase; products apart; machine-learned potential, ±2 kJ/mol)

Reactions of C=NC(O)C(=C)N
→ N[C@@]12CCN1[C@H]2O: Ea = 178 kJ/mol, ΔE = +71 kJ/mol
→ C=C(N)C=O.C=N: Ea = 190 kJ/mol, ΔE = +45 kJ/mol
→ N=C1CCNC1O: Ea = 213 kJ/mol, ΔE = -65 kJ/mol
→ C=C1NCNC1O: Ea = 216 kJ/mol, ΔE = -31 kJ/mol
→ C#N.C/C(N)=C\O: Ea = 217 kJ/mol, ΔE = +33 kJ/mol  (loss of hydrogen cyanide)
→ NC1CCN=C1O: Ea = 301 kJ/mol, ΔE = -109 kJ/mol